Easiest reactions found, calculated (gas phase, no zero-point energy; reactants and products apart; closed-shell steps only)

Start: C=C(CC)NS.CN(N)CC=O

| product | barrier (kJ/mol) | reaction energy (kJ/mol) |
|---|---|---|
| CC/C(CC(O)CN(C)N)=N/S | 110 ± 4 | -100 ± 4 |
| CC/C(COCCN(C)N)=N\S | 200 ± 4 | -34 ± 4 |

Start: C=CC(=C)C(=C)F

| product | barrier (kJ/mol) | reaction energy (kJ/mol) |
|---|---|---|
| C=CC1=C(F)CC1 | 172 ± 2 | 18 ± 2 |
| C#CC(=C)C=C.F | 316 ± 2 | 102 ± 2 |
| C#C.C=C=C(C)F | 352 ± 2 | 234 ± 2 |

Start: C=C(F)CBr.NC(=S)C(=O)S

| product | barrier (kJ/mol) | reaction energy (kJ/mol) |
|---|---|---|
| CC(F)(CBr)OC(=S)C(N)=S | 115 ± 3 | -50 ± 3 |
| CC(F)(CBr)SC(=N)C(=O)S | 131 ± 3 | -39 ± 3 |
| NC(=S)C(=S)OCC(F)CBr | 179 ± 3 | -36 ± 3 |

Start: C#COC(C)=O.C/C=C\CC=O

| product | barrier (kJ/mol) | reaction energy (kJ/mol) |
|---|---|---|
| C=CC(/C=C/OC(C)=O)CC=O | 135 ± 2 | -207 ± 2 |

Start: ClC1COC1.O=C1C/C1=C\Cl

| product | barrier (kJ/mol) | reaction energy (kJ/mol) |
|---|---|---|
| O=C1C[C@@]12OC[C@H](Cl)C[C@@H]2Cl | 240 ± 3 | -231 ± 3 |
| OC1=C([C@@H](Cl)[C@@H]2OC[C@H]2Cl)C1 | 245 ± 3 | -76 ± 3 |
| OC1=C(C(Cl)C2(Cl)COC2)C1 | 253 ± 4 | -62 ± 3 |

Start: C[SiH2][C@@H](C)[C@H](N=O)O/C=C\N

| product | barrier (kJ/mol) | reaction energy (kJ/mol) |
|---|---|---|
| C[SiH2][C@@H](C)[C@@H]1NO[C@H](C=N)O1 | 83 ± 3 | -78 ± 3 |
| C[SiH2][C@@H](C)/C=N\O[C@H](N)C=O | 137 ± 9 | -106 ± 3 |
| C=C[SiH2]C.N/C=C\O/C=N\O | 198 ± 3 | 49 ± 3 |
| C[C@H]1[C@H](N=O)O[C@H](CN)[Si@@H]1C | 232 ± 3 | -64 ± 3 |